Isomers by computed energy, eV (electronic energies, gas phase; best shapes found; machine-learned potential)

CC1=C2OCC2=C(Cl)CC1  0.00
C=C1CCC(Cl)=C=C1OC  1.12 ± 0.03
C=[O+][C-]1C=C(Cl)CCC1=C  1.26 ± 0.09